Loss of nitrogen: 6 computed examples (gas phase, electronic energies; products apart)

(barrier, reaction energy; kJ/mol)
- CC(=S)C1N=N1 → CC1=CS1.N#N: 86 ± 2, -92 ± 2
- C=C(CC)C(=C)N=N → C=C=C(C)CC.N#N: 88 ± 2, -174 ± 2
- N#C/N=N\C(CSN)/N=C\Br → N#CC(Br)/N=C/CSN.N#N: 105 ± 3, -268 ± 3
- N#CC1(F)CCCN=N1 → N#CC1(F)CCC1.N#N: 158 ± 9, -172 ± 3
- CNC(N)OCN=N → N#N.[CH2-][OH+]C(N)NC: 178 ± 3, 123 ± 2
- CNC(N)OCN=N → CNC(N)OC.N#N: 187 ± 2, -214 ± 2